Easiest reactions found, calculated (gas phase, electronic energies; products apart; closed-shell steps only; machine-learned potential, ±0.5 kcal/mol)

**CC1(CF)CNNC/C1=N\N**

| product | barrier (kcal/mol) | reaction energy (kcal/mol) |
|---|---|---|
| C=C(NN)C(C)(CF)CN=N | 50.2 | 18.2 |
| C=NNC/C(=N\N)C(C)CF | 102.6 | 8.3 |

**CC/C(C#COC)=C(\C)O**

| product | barrier (kcal/mol) | reaction energy (kcal/mol) |
|---|---|---|
| CCC(=C=COC)C(C)=O | 33.8 | -12.7 |

**C=C1/C(=C/O)[C@@H](N)[C@H]1N**

| product | barrier (kcal/mol) | reaction energy (kcal/mol) |
|---|---|---|
| C=C1[C@H](N)[C@H](N)[C@H]1C=O | 43.7 | -3.0 |
| C=C(C=N)/C(=C/N)CO | 71.1 | -7.6 |

**BC[C@@](C)(OC)[C@H](C)F**

| product | barrier (kcal/mol) | reaction energy (kcal/mol) |
|---|---|---|
| C[C@H](F)[C@@]1(C)CBCO1.[H][H] | 23.7 | 5.1 |
| CCC(C)(CBF)OC | 39.4 | -52.5 |
| B/C=C(\C)C(C)F.CO | 48.1 | 12.4 |
| BCC(C)(C=C)OC.F | 61.7 | 16.5 |
| B/C=C(/C)OC.CCF | 91.2 | 16.2 |

**OCC1(F)CN1**

| product | barrier (kcal/mol) | reaction energy (kcal/mol) |
|---|---|---|
| F.OCC1=NC1 | 52.2 | 22.2 |
| F.O/C=C1/CN1 | 68.4 | 25.6 |
| F.OCC1=CN1 | 73.8 | 56.2 |
| N=C(CO)CF | 75.5 | -14.7 |
| OC1(F)CNC1 | 85.5 | -6.3 |
| O=CC1(F)CN1.[H][H] | 93.0 | 26.9 |

**N=C[SiH]1COCO1**

| product | barrier (kcal/mol) | reaction energy (kcal/mol) |
|---|---|---|
| N/C=[Si]1\COCO1 | 52.5 | 24.0 |
| C=O.OC[SiH]1C=N1 | 68.5 | 63.4 |
| C1OC[C@@H]2N[Si@@H]2O1 | 89.2 | 0.9 |